Calculated start, saddle point and product (gas phase, electronic energies; from a machine-learned potential, ±3 kJ/mol)

CCC(C)SCOC → CCC(C)=S.COC

Start (Å)
C 1.30 -0.68 2.21
C 1.11 0.39 1.14
C -0.27 0.35 0.50
C -1.38 0.70 1.47
S -0.39 1.54 -0.89
C 0.53 0.67 -2.20
O -0.27 0.04 -3.16
C -1.02 -1.04 -2.65
H 2.33 -0.67 2.58
H 1.09 -1.67 1.82
H 0.65 -0.51 3.07
H 1.87 0.25 0.36
H 1.27 1.38 1.56
H -0.45 -0.64 0.09
H -2.36 0.66 0.99
H -1.24 1.71 1.87
H -1.38 0.01 2.32
H 1.11 1.41 -2.73
H 1.20 -0.05 -1.71
H -0.37 -1.78 -2.18
H -1.76 -0.69 -1.93
H -1.53 -1.49 -3.49

Saddle point (Å), 274 kJ/mol above the start
C 1.79 0.25 1.92
C 1.29 1.35 0.99
C -0.10 1.10 0.41
C -1.17 0.77 1.45
S -0.59 2.21 -0.83
C -0.12 -0.40 -1.76
O 0.00 -1.48 -2.50
C -1.13 -2.34 -2.58
H 2.82 0.43 2.21
H 1.74 -0.73 1.43
H 1.20 0.19 2.83
H 1.98 1.48 0.16
H 1.27 2.30 1.53
H 0.04 0.06 -0.18
H -2.13 0.63 0.97
H -1.27 1.60 2.15
H -0.92 -0.12 2.02
H 0.69 0.31 -1.86
H -1.12 -0.02 -1.54
H -0.85 -3.31 -2.18
H -1.96 -1.93 -2.01
H -1.41 -2.44 -3.63

Product (Å), 69 kJ/mol from the start
C 1.49 0.66 1.58
C 0.99 1.99 1.00
C -0.43 1.94 0.50
C -1.45 1.43 1.47
S -0.83 2.41 -1.00
C 0.16 -0.97 -1.78
O 0.56 -2.30 -1.97
C -0.55 -3.17 -1.97
H 2.52 0.77 1.90
H 1.44 -0.13 0.84
H 0.90 0.36 2.45
H 1.64 2.32 0.18
H 1.03 2.76 1.78
H -0.37 -0.84 -0.83
H -2.46 1.61 1.11
H -1.31 1.90 2.45
H -1.32 0.36 1.62
H 1.05 -0.35 -1.77
H -0.50 -0.63 -2.59
H -0.18 -4.18 -2.12
H -1.09 -3.11 -1.02
H -1.25 -2.92 -2.77

Changing bonds at start, saddle and product (Å; atoms numbered as listed): C3–H14 1.09, 1.20, 3.08; S5–C6 1.81, 2.81, 3.60; C6–H14 2.81, 1.66, 1.10


CO[C@@]1(N)[C@@H](C)[C@]1(O)[SiH3] → CC([C]N)C(=O)[SiH3].CO (loss of methanol)

Start (Å)
C -1.49 -0.92 1.79
O -1.53 -0.31 0.51
C -0.33 -0.49 -0.21
N 0.13 -1.80 -0.46
C -0.10 0.54 -1.27
C -1.12 1.61 -1.57
C 0.71 0.58 0.04
O 0.38 1.57 0.98
Si 2.52 0.17 0.05
H -0.61 -0.59 2.35
H -2.39 -0.61 2.31
H -1.48 -2.00 1.72
H -0.52 -2.33 -1.03
H 0.33 -2.32 0.38
H 0.45 0.17 -2.12
H -1.87 1.23 -2.26
H -0.63 2.46 -2.04
H -1.63 1.95 -0.68
H -0.57 1.48 1.16
H 2.90 -0.45 -1.23
H 2.83 -0.76 1.16
H 3.29 1.41 0.24

Saddle point (Å), 217 kJ/mol above the start
C -1.38 -0.94 1.96
O -1.38 -0.11 0.80
C -0.08 -0.66 -0.28
N -0.39 -1.86 -0.79
C 0.06 0.55 -1.13
C -1.11 1.39 -1.61
C 0.87 1.02 0.06
O 0.30 1.67 0.99
Si 2.68 0.53 0.23
H -0.40 -0.90 2.44
H -2.15 -0.59 2.64
H -1.60 -1.95 1.65
H -1.07 -1.97 -1.53
H -0.16 -2.70 -0.28
H 0.72 0.27 -1.95
H -1.81 0.79 -2.20
H -0.75 2.21 -2.24
H -1.66 1.83 -0.78
H -0.92 0.77 1.04
H 3.05 -0.41 -0.84
H 2.91 -0.07 1.56
H 3.54 1.74 0.11

Product (Å), 112 kJ/mol from the start
C -1.37 -0.23 2.34
O -2.02 0.42 1.26
C 0.51 -1.23 -0.86
N -0.59 -1.92 -0.97
C 0.37 0.19 -1.36
C -0.95 0.70 -1.89
C 0.95 1.00 -0.20
O 0.32 1.89 0.33
Si 2.67 0.46 0.49
H -0.40 -0.64 2.05
H -1.24 0.44 3.19
H -2.02 -1.05 2.65
H -1.46 -1.55 -1.34
H -0.61 -2.87 -0.65
H 1.15 0.25 -2.13
H -1.22 0.18 -2.81
H -0.89 1.76 -2.11
H -1.75 0.57 -1.16
H -1.46 1.16 0.99
H 3.48 -0.19 -0.55
H 2.46 -0.41 1.65
H 3.33 1.71 0.92

Changing bonds at start, saddle and product (Å; atoms numbered as listed): O2–C3 1.41, 1.77, 3.68; C3–C7 1.51, 1.96, 2.36; O8–H19 0.96, 1.52, 2.04; O2–H19 2.14, 1.02, 0.96